Isomers, calculated energies in kcal/mol (gas phase, electronic energies; best shapes found; from a machine-learned potential, ±0.6 kcal/mol)

| isomer | energy |
|---|---|
| C/C(Cl)=C(/P)CCBr | 0.0 |
| C/C(CCBr)=C(/P)Cl | 0.5 |
| C[C@]1(CCBr)P[C@@H]1Cl | 0.9 |
| CC(CCBr)C(=P)Cl | 1.1 |
| CC1(C(P)(Cl)Br)CC1 | 12.9 |

---

| isomer | energy |
|---|---|
| C=C/C(C)=C(/S)C#CCC | 0.0 |
| C=C/C(C)=C(\S)C#CCC | 0.4 |
| C/C=C(/C)C(=S)C#CCC | 1.6 |